[1,3] hydrogen shift, calculated (gas phase, electronic energies; closed-shell steps only; ±0.6 kcal/mol)

(barrier; kcal/mol)
CC/N=N/C(N)F → C/C=N/NC(N)F: 68.7
C=C(S)P(C)C1(C)CC1 → C=C([S-])[PH+](C)C1(C)CC1: 30.5
C=C=C(NCC)OC → C=C/C(=N/CC)OC: 42.6
NC1=CCOCN1 → [NH-]C1=CCOC[NH2+]1: 56.4
N=C(O)NC(=O)ON → NOC(=O)NC(N)=O: 35.6
C[C@H]1C(=O)ON[C@H]1C → CC1=C(O)ONC1C: 83.8